Loss of hydrogen fluoride, calculated barrier and reaction energy (electronic energies, gas phase; products apart; closed-shell steps only; ±0.6 kcal/mol)

(barrier, reaction energy; kcal/mol)
C=CC[C@@](F)(NC)[C@@H](C)Cl | C=CC/C(=N/C)C(C)Cl.F | 42.3 | +18.1
O=C(F)N(O)CCO | F.O=C1OCCN1O | 43.0 | +0.5
NC(F)COCCF | F.N=CCOCCF | 43.5 | +17.1
NC(F)COCCF | F.N/C=C\OCCF | 44.1 | +16.6
NC/C(F)=C1/CCC1F | F.NC/C(F)=C1\C=CC1 | 60.5 | +16.9
O=NOC/C=C\CF | C=C/C=C/ON=O.F | 62.3 | +4.2
C/C(CO)=N/C(C)F | C=C/N=C(/C)CO.F | 63.0 | +17.1
C#CCSC(=N)C(C)F | C#CCSC(=N)C=C.F | 64.0 | +14.1
CC(CO)C(O)(F)F | C/C(CO)=C(/O)F.F | 65.4 | +27.2
C#CC(C)(C)C(=C)F | C#CC(C)(C)C#C.F | 76.5 | +29.0